Loss of fluoride: 8 computed examples (gas phase, electronic energies; relative to the pair in contact; products in contact; closed-shell steps only; machine-learned potential)

barrier, reaction energy in kcal/mol
CN(C)CF.O=N[O-]>>C=NC.CON=O.[F-]  89.4 ± 0.6  32.6 ± 0.6
CCCF.[Br-]>>C=C.CBr.[F-]  109.6 ± 2.1  53.1 ± 0.6
OCF.[C-]#N>>C#N.C=O.[F-]  25.9 ± 0.4  24.0 ± 0.3
CN(C)CF.[Br-]>>C=NC.CBr.[F-]  57.9 ± 0.4  45.5 ± 0.5
CC(C)CF.[Br-]>>C=CC.CBr.[F-]  81.3 ± 0.5  49.9 ± 0.5
C=CCCF.C[O-]>>C=C.C=COC.[F-]  39.2 ± 0.5  -5.1 ± 0.5
CC(C)(C)CF.[Cl-]>>C=C(C)C.CCl.[F-]  103.9 ± 2.1  44.4 ± 0.5
CF.C[O-]>>C.C=O.[F-]  51.6 ± 0.3  -25.1 ± 0.3